Calculated barriers (gas phase, electronic energies; relative to separate molecules; closed-shell steps only; from a machine-learned potential)

**C#CC(=C)C#N.NN1COCS1**
  C#CC(=C=N)CC1OCN(N)S1   barrier 72.5 ± 2.2 kcal/mol  (addition)


**C=C(S)C1(C)CN1C=N**
  CC1=C(S)CNC=NC1   barrier 26.9 ± 0.7 kcal/mol  ([3,3] sigmatropic shift)
  C=C1S[C@@H](N)N2C[C@@]12C   barrier 38.0 ± 0.6 kcal/mol
  C/C(S)=C(/C)CN=C=N   barrier 40.5 ± 0.6 kcal/mol
  C=C(S)C(=C)C/N=C/N   barrier 50.8 ± 0.6 kcal/mol
  CC12CN1CNCC2=S   barrier 54.9 ± 0.7 kcal/mol
  C/C(S)=C(C)\C=N\C=N   barrier 55.6 ± 2.1 kcal/mol
  C/C(S)=C(\C)CN=C=N   barrier 55.9 ± 0.6 kcal/mol
  CC(=S)C1(C)CN1C=N   barrier 59.6 ± 0.7 kcal/mol  ([1,3] hydrogen shift)
  C=C(S)C(=C)CNC=N   barrier 63.0 ± 0.6 kcal/mol